[R]C1=CC(=O)C=CC1=O with chloride: computed barriers against R (electronic energies, gas phase; relative to the pair in contact; closed-shell steps only; lowest routes found; from a machine-learned potential)

R = benzyl: O=C1C=CC(=O)C(Cc2ccccc2)=C1.[Cl-] → O=C=C/C(Cc1ccccc1)=C([O-])\C=C/Cl

barrier, reaction energy (kcal/mol)
R = methoxymethyl, 72 ± 2, +50 ± 1
R = tert-butyl, 76 ± 2, +57 ± 1
R = benzyl, 70 ± 2, +51 ± 1
R = difluoromethyl, 68 ± 2, +47 ± 1
R = propargyl, 72 ± 1, +54 ± 1
R = nitro, 56 ± 2, +35 ± 1
R = propynyl, 66 ± 2, +46 ± 1
R = methoxycarbonyl, 65 ± 2, +39 ± 1
R = acetyl, 67 ± 2, +41 ± 1
R = cyanomethyl, 68 ± 1, +49 ± 1